Easiest reactions found, calculated (gas phase, electronic energies; from a machine-learned potential, ±0.5 kcal/mol)

Start: Br[CH+]C1CC1

| product | barrier (kcal/mol) | reaction energy (kcal/mol) |
|---|---|---|
| [CH2+][C@@H]1C[C@H]1Br | 12 | +7 |
| C/C=C/[CH+]Br | 34 | -11 |

* * *

Start: CC(=O)C[CH+]C1CC1

| product | barrier (kcal/mol) | reaction energy (kcal/mol) |
|---|---|---|
| CC1=[O+]C(C2CC2)C1 | 4 | -1 |
| CC1=[O+]C1CC1CC1 | 33 | +24 |
| CC(=[OH+])/C=C/C1CC1 | 35 | -17 |